Calculated relative energies of isomers, kJ/mol (gas phase, electronic energies; best shapes found; from a machine-learned potential, ±2 kJ/mol)

| isomer | energy |
|---|---|
| C=C(C)/N=C(\F)C(C)C | 0 |
| CC(C)=NC(F)=C(C)C | 9 |
| C=C(C)NC(F)=C(C)C | 36 |
| CC(C)C(F)N=C1CC1 | 111 |

---

| isomer | energy |
|---|---|
| C=C(N)C1(C)OCCN=C1C | 0 |
| CC(=N/CC=O)/C(C)=C(\C)N | 8 |
| C=C(N)C(=C)/C(C)=N\CCO | 49 |

---

| isomer | energy |
|---|---|
| C=NN(C)C(C)=S | 0 |
| C=NN(C)C(=C)S | 86 |
| C=C([S-])/[N+](C)=N\C | 150 |
| C=N[NH+](C)C(=C)[S-] | 156 |

---

| isomer | energy |
|---|---|
| C#CC(=N)/N=C/CC | 0 |
| C#CC(=N)/N=C\CC | 10 |
| C#C/C(N)=N/C1CC1 | 37 |
| NC=C=C=NC1CC1 | 66 |
| C=C=C(N)N1[C@@H]2C[C@@H]21 | 206 |

---

| isomer | energy |
|---|---|
| BCC(=O)CC(=C)C | 0 |
| C=C1C=CC[BH2-][OH+]C1 | 47 |
| BCC1CC(=C)CO1 | 70 |
| BC/C=C/C(=C)CO | 93 |
| [BH3-]CC1=[O+]CC(=C)C1 | 130 |

---

| isomer | energy |
|---|---|
| O=C1NC(=S)P(CF)C1(Cl)Br | 0 |
| C=P1(F)C(=S)NC(=O)C1(Cl)Br | 19 |
| O=C1N=C(S)P(CF)C1(Cl)Br | 67 |
| OC1=NC(=S)P(CF)C1(Cl)Br | 70 |